[4+2] cycloaddition, calculated barrier and reaction energy (gas phase, electronic energies; relative to separate molecules; closed-shell steps only; ±0.8 kcal/mol)

(barrier, reaction energy; kcal/mol)
C1=C2CCOC12.C=C1C2=NC12Cl → Cl[C@@]12C3=C1N2[C@@H]1[C@H]2OCC[C@]21C3: 12.7, -28.2
C=NC(=S)Cl.CNC/C=C\Cl → CNC[C@@H]1SC(Cl)=NC[C@@H]1Cl: 14.1, -47.0
C=C/C(C)=C/N.O=C1N2CC12S → CC1=CC[C@@]2(O[C@@H]1N)N1C[C@]12S: 18.2, -25.4
C=C(C=S)CN.CC(C=N)ON → C[C@@H](ON)[C@H]1CC(CN)=CSN1: 19.4, -26.4
C=C/C(C)=C/N.O=C1N2CC12S → CC1=CCO[C@@]2([C@H]1N)N1C[C@@]12S: 35.4, -7.5
BrC1=NC=NC1.N#COC(=O)F → O=C(F)OC1=NN2C=NC1(Br)C2: 36.1, 15.0
C=C1CN=C1N.CC(Cl)=C=CO → CC1(Cl)CC2=C(N)N(C2)/C1=C/O: 41.7, 11.1
C/C(S)=C\C#N.OC/C(Br)=C\Br → C[C@@]1(S)C=C=N[C@H](Br)[C@]1(Br)CO: 52.1, 26.0
CN/C=C/S.N#C/C=N\CO → CN[C@@H]1[C@@H](S)N=C=CN1CO: 56.3, 24.2
C=COC(=S)Cl.O=c1ccsn1O → ON1S[C@@H]2C=C1O[C@@H](OC(=S)Cl)C2: 66.5, 48.6
C=COC(=S)Cl.O=c1ccsn1O → ON1S[C@@H]2C=C1O[C@H](OC(=S)Cl)C2: 66.7, 53.0
C=COC(=S)Cl.O=c1ccsn1O → ON1S[C@@H]2C=C1OC[C@H]2OC(=S)Cl: 66.8, 49.7